Easiest reactions found, calculated (gas phase, electronic energies; reactants and products apart; closed-shell steps only; from a machine-learned potential)

reactant: C=C/C=C/OC.O=CO
product: CO[C@H]1C=CC[C@H](O)O1
barrier: 1.38 ± 0.02 eV
reaction energy: -0.55 ± 0.02 eV

reactant: C=C/C=C/OC.O=CO
product: CO/C=C/C(C)OC=O
barrier: 1.46 ± 0.02 eV
reaction energy: -0.61 ± 0.02 eV

reactant: C=C/C=C/OC.O=CO
product: CO[C@H]1C=CCO[C@@H]1O
barrier: 1.80 ± 0.02 eV
reaction energy: -0.17 ± 0.02 eV

reactant: C=C/C=C/OC.O=CO
product: C/C=C\C(OC)C(=O)O
barrier: 1.87 ± 0.02 eV
reaction energy: -0.86 ± 0.02 eV

reactant: C=C/C=C/OC.O=CO
product: CO/C=C/CCOC=O
barrier: 2.50 ± 0.02 eV
reaction energy: -0.43 ± 0.02 eV

reactant: CS/C=C/C=C/C1CC1
product: CS[C@H]1C=C[C@@H]1C1CC1
barrier: 1.73 ± 0.03 eV
reaction energy: 0.59 ± 0.03 eV

reactant: CS/C=C/C=C/C1CC1
product: CC(C=S)/C=C/C1CC1
barrier: 3.36 ± 0.09 eV
reaction energy: 0.14 ± 0.03 eV

reactant: CS/C=C/C=C/C1CC1
product: CSC/C=C\[C@H]1[C@@H]2C[C@H]12
barrier: 3.51 ± 0.03 eV
reaction energy: 0.96 ± 0.03 eV

reactant: N#CC(=C=O)CS
product: C=C(C#N)C(=O)S
barrier: 1.60 ± 0.02 eV
reaction energy: -0.46 ± 0.02 eV

reactant: N#CC(=C=O)CS
product: N#CC(C#[O+])C[S-]
barrier: 2.33 ± 0.02 eV
reaction energy: 1.85 ± 0.09 eV

reactant: N#CC(=C=O)CS
product: C=S.N=C=C=C=O
barrier: 2.41 ± 0.02 eV
reaction energy: 1.83 ± 0.02 eV

reactant: N#CC(=C=O)CS
product: N#C/C(C=O)=C\S
barrier: 2.57 ± 0.02 eV
reaction energy: -0.29 ± 0.02 eV

reactant: N#CC(=C=O)CS
product: C=S.N#CC#CO
barrier: 2.67 ± 0.02 eV
reaction energy: 2.41 ± 0.02 eV

reactant: N#CC(=C=O)CS
product: N=C=C1CSC1=O
barrier: 2.82 ± 0.02 eV
reaction energy: 0.19 ± 0.02 eV

reactant: C=C=C(/N=C1/NO1)OC
product: C=C1OC(=N)N=C1OC
barrier: 0.48 ± 0.03 eV
reaction energy: -4.40 ± 0.03 eV

reactant: C=C=C(/N=C1/NO1)OC
product: C=C=C([N+]#CN[O-])OC
barrier: 1.64 ± 0.03 eV
reaction energy: 0.85 ± 0.03 eV

reactant: C=C=C(/N=C1/NO1)OC
product: C=O.CC#C/N=C1/NO1
barrier: 2.24 ± 0.03 eV
reaction energy: 0.59 ± 0.03 eV

reactant: C=C=C(/N=C1/NO1)OC
product: C=C=C(N=C=NO)OC
barrier: 2.25 ± 0.09 eV
reaction energy: -0.35 ± 0.03 eV

reactant: C=C(C)CF
product: CC1(F)CC1
barrier: 3.18 ± 0.09 eV
reaction energy: 0.24 ± 0.02 eV

reactant: C=C(C)CF
product: CC(C)=CF
barrier: 3.28 ± 0.02 eV
reaction energy: -0.10 ± 0.02 eV

reactant: C=C(C)CF
product: C[C@H]1C[C@@H]1F
barrier: 3.57 ± 0.02 eV
reaction energy: 0.39 ± 0.02 eV

reactant: C=C(C)CF
product: C=C=C.CF
barrier: 5.13 ± 0.02 eV
reaction energy: 1.69 ± 0.02 eV

reactant: C=C(C)CF
product: C.C#CCF
barrier: 5.15 ± 0.02 eV
reaction energy: 1.64 ± 0.02 eV

reactant: C=C/C=C/C(F)(F)F.O
product: OC/C=C\CC(F)(F)F
barrier: 2.25 ± 0.03 eV
reaction energy: -0.38 ± 0.03 eV

reactant: C=C/C=C/C(F)(F)F.O
product: C=CC(O)CC(F)(F)F
barrier: 2.41 ± 0.03 eV
reaction energy: -0.46 ± 0.03 eV

reactant: C=C/C=C/C(F)(F)F.O
product: OCC/C=C/C(F)(F)F
barrier: 2.48 ± 0.03 eV
reaction energy: -0.38 ± 0.03 eV

reactant: C=C/C=C/C(F)(F)F.O
product: CC(O)/C=C/C(F)(F)F
barrier: 2.58 ± 0.03 eV
reaction energy: -0.47 ± 0.03 eV

reactant: C=C/C=C/C(F)(F)F.O
product: C/C=C\C(O)C(F)(F)F
barrier: 2.60 ± 0.03 eV
reaction energy: -0.41 ± 0.03 eV

reactant: C=C/C=C/C(F)(F)F.O
product: C=CCC(O)C(F)(F)F
barrier: 2.73 ± 0.03 eV
reaction energy: -0.43 ± 0.03 eV

reactant: C=C/C=C/C(F)(F)F.O
product: C/C=C/C(O)C(F)(F)F
barrier: 3.29 ± 0.03 eV
reaction energy: -0.47 ± 0.03 eV